Computed reactions, easiest found (electronic energies, gas phase; relative to the pair in contact; products in contact; closed-shell steps only; from a machine-learned potential, ±0.6 kcal/mol)

{
  "reactant": "FC(F)(F)c1ccccc1.[Br-]",
  "reactions_kcal_mol": [
    {
      "product": "FC(F)(Br)c1ccccc1.[F-]",
      "barrier": 56.0,
      "reaction_energy": 55.0,
      "type": "substitution at carbon"
    }
  ]
}

* * *

{
  "reactant": "CC#[O+].N#Cc1ccccc1",
  "reactions_kcal_mol": [
    {
      "product": "CC1=[O+][C@@H]2C=C[C@H]1C=C2C#N",
      "barrier": 38.0,
      "reaction_energy": 31.8,
      "type": "[4+2] cycloaddition"
    }
  ]
}

* * *

{
  "reactant": "C[C+](C)C.c1ccccc1",
  "reactions_kcal_mol": [
    {
      "product": "CC(C)(C)C1C=C[CH+]C=C1",
      "barrier": 1.8,
      "reaction_energy": -1.4,
      "type": "addition"
    },
    {
      "product": "CC(C)CC1C=C[CH+]C=C1",
      "barrier": 20.4,
      "reaction_energy": 0.1,
      "type": "addition"
    }
  ]
}